Calculated start, saddle point and product (electronic energies, gas phase; ±0.03 eV)

CC#CC1=NC(S)CC1 → CC#CC1=[NH+]C([S-])CC1 ([1,3] hydrogen shift)

Start (Å)
C -3.37 -1.39 1.63
C -2.17 -0.88 0.97
C -1.18 -0.48 0.40
C -0.00 0.05 -0.19
N 0.43 -0.34 -1.34
C 1.68 0.36 -1.61
S 3.09 -0.77 -1.31
C 1.76 1.53 -0.62
C 0.85 1.08 0.51
H -4.16 -1.57 0.90
H -3.74 -0.68 2.36
H -3.15 -2.33 2.14
H 1.71 0.67 -2.65
H 2.56 -1.81 -1.97
H 1.36 2.43 -1.10
H 2.78 1.75 -0.30
H 0.25 1.88 0.94
H 1.39 0.60 1.33

Saddle point (Å), 1.45 eV above the start
C -2.75 -2.13 1.73
C -1.82 -1.27 1.02
C -1.03 -0.59 0.40
C -0.08 0.22 -0.26
N 0.45 -0.13 -1.39
C 1.67 0.67 -1.68
S 2.78 -0.76 -1.57
C 1.72 1.76 -0.60
C 0.52 1.47 0.33
H -3.54 -2.47 1.07
H -3.19 -1.60 2.57
H -2.23 -3.01 2.11
H 1.62 1.07 -2.69
H 1.08 -1.16 -1.57
H 1.64 2.75 -1.05
H 2.66 1.71 -0.05
H -0.21 2.28 0.34
H 0.80 1.28 1.36

Product (Å), 0.88 eV from the start
C -2.95 -1.97 1.61
C -1.87 -1.23 0.97
C -0.98 -0.62 0.43
C 0.05 0.13 -0.17
N 0.59 -0.16 -1.31
C 1.85 0.57 -1.60
S 3.12 -0.61 -1.22
C 1.69 1.78 -0.66
C 0.78 1.28 0.47
H -3.73 -2.21 0.89
H -3.40 -1.38 2.41
H -2.58 -2.90 2.04
H 1.83 0.86 -2.65
H 0.39 -1.03 -1.80
H 1.20 2.60 -1.19
H 2.66 2.11 -0.31
H 0.10 2.03 0.86
H 1.35 0.86 1.30

Changing bonds at start, saddle and product (Å; atoms numbered as listed): S7-H14 1.34, 1.75, 2.83; N5-H14 2.66, 1.22, 1.01